[1,5] hydrogen shift, calculated (gas phase, no zero-point energy; closed-shell steps only)

barrier, reaction energy in eV
NC1=CC=C=C1N=C=O → N=C1C=CC=C1N=C=O: 3.27 ± 0.09, -2.58 ± 0.09
CN/C(C)=C1/CCC1=N → C/N=C(\C)C1=C(N)CC1: 0.58 ± 0.03, 0.06 ± 0.03
CC1NC=CC=C1N → CC1NCC=CC1=N: 3.03 ± 0.03, 0.11 ± 0.02
C=C=CC1=C(CO)CN1 → C=C/C=C1/NC/C1=C/O: 1.52 ± 0.03, -0.81 ± 0.03
C/C=C(/N)C1=C(O)CC1=O → C/C=C(/N)C1=C(O)C=C1O: 4.01 ± 0.03, 2.18 ± 0.03
NC1(Cl)C(=O)C(=S)N=C1CBr → NC1(Cl)C(=[OH+])C([S-])=N/C1=C/Br: 3.79 ± 0.04, 1.59 ± 0.09
CCOC(O)=C=CN → CCOC([O-])=C=C[NH3+]: 1.06 ± 0.02, 0.86 ± 0.03
C=C1C/C1=C/C(C)Cl → CC1=C(/C=C(\C)Cl)C1: 1.97 ± 0.02, -0.12 ± 0.02
CC/C(N=S)=C(\O)OC(C)=N → CC/C(N=S)=C(\[O-])OC(C)=[NH2+]: 0.18 ± 0.09, 0.01 ± 0.09
CCCC1C=C(N=N)C1 → CCCC1=C/C(=N/N)C1: 3.18 ± 0.03, -0.30 ± 0.03